Computed reactions, easiest found (gas phase, electronic energies; products apart)

From CC=C=C(O)OCC

| product | barrier (kcal/mol) | reaction energy (kcal/mol) |
|---|---|---|
| C/C=C/C(=O)O.C=C | 37.6 ± 0.4 | -26.4 ± 0.3 |
| CC=C=C=O.CCO | 45.6 ± 0.3 | 11.9 ± 0.3 |
| C/C=C/C1(O)CCO1 | 48.4 ± 2.0 | -15.8 ± 0.3 |
| CC=O.CCC#CO | 56.2 ± 0.3 | 17.5 ± 0.3 |
| C.C#CC(=O)OCC | 67.8 ± 0.3 | -2.4 ± 0.3 |